Loss of carbon monoxide: 5 computed examples (gas phase, electronic energies; closed-shell steps only)

barrier in kJ/mol
CCC[Si](C)(O)C(N)=O → CCC[Si](C)(N)O.[C-]#[O+]: 191 ± 3
C=CC(=C)C(=C)OC=O → C=CC(=C)C(=C)O.[C-]#[O+]: 266 ± 2
NCN1CC(=O)C1=O → NC/N=C/C=O.[C-]#[O+]: 279 ± 2
CC(C)C1=NC1=O → CC(C)=C=N.[C-]#[O+]: 334 ± 3
CC/C(=C(/N)C=S)C(F)C=O → CCC(=C\F)/C(N)=C/S.[C-]#[O+]: 335 ± 9